Calculated relative energies of isomers, kcal/mol (gas phase, no zero-point energy; best shapes found; from a machine-learned potential)

CN(N)C12CN1C=CO2  0.0
C=COC1N=C1N(C)N  11.1 ± 0.6
CN(N)C1=[N+](/C=C\[O-])C1  26.0 ± 0.6
CN(N)C1=[N+](/C=C/[O-])C1  36.5 ± 0.6
CN(N)C1=CN1CC=O  41.3 ± 0.6

---

C[C@@H]1CS[C@@](N)(C=O)S1  0.0
CC(S)CSC(=N)C=O  12.5 ± 0.6
C/C=C\SC(N)(S)C=O  19.8 ± 0.6
C[C@@H]1CS[C@H]2O[C@@]2(N)S1  20.5 ± 0.6
C[C@@H]1CS[C@@]2(N)O[C@H]2S1  20.8 ± 0.6

---

N=C=C1N=C1O  0.0
N=C=C=C=NO  13.1 ± 0.4
N=C=C=CN=O  22.2 ± 2.0
ON=C=C1C=N1  39.6 ± 0.4

---

O=C=CC(=S)S[SiH3]  0.0
O=C1SC(=S)C1[SiH3]  3.5 ± 0.5
O=C=C([SiH3])C(=S)S  8.2 ± 0.5

---

C[C@@]12CO[C@@H](C1)[C@@H](N=N)C2  0.0
CC/C(=C\C=O)C/C=N\N  6.4 ± 0.7
CC1(C/C=N\N)C=COC1  8.3 ± 0.7
C=CN(N)C1C=C(C)CO1  14.2 ± 0.7
C=[O+][CH-]/C=C(/C)C/C=N\N  67.5 ± 0.7

---

CC1=NC(=C=S)C1  0.0
C=C(C)N=C=C=S  11.2 ± 2.1
CC1=[N+]=C=C([S-])C1  32.5 ± 2.1